Loss of isocyanic acid, calculated (gas phase, electronic energies; products apart; closed-shell steps only; from a machine-learned potential, ±0.8 kcal/mol)

reaction energy, barrier in kcal/mol
C=C(/C=C/[Si](C)(C)C)C(N)=O>>C=C=CC[Si](C)(C)C.N=C=O  30.3  69.7
C=CCOC(=O)CC(N)=O>>C=CCOC(=C)O.N=C=O  41.9  52.9
C=CC(OC(=O)CC1CC1)C(N)=O>>C/C=C/OC(=O)CC1CC1.N=C=O  14.8  57.4
C=CCOC(=O)CC(N)=O>>C=CCOC(C)=O.N=C=O  15.7  87.8
C=CC(OC(C)=O)C(N)=O>>C/C=C\OC(C)=O.N=C=O  13.1  61.7
C=CC(OC(=O)CC1CC1)C(N)=O>>C=CCOC(=O)CC1CC1.N=C=O  15.8  90.7
C=CC(=C)C(N)=O>>C=C=CC.N=C=O  28.4  69.6
C=CC(OC(=O)CC=O)C(N)=O>>C/C=C/OC(=O)CC=O.N=C=O  16.7  60.2
C=CC(OC(=O)CC=O)C(N)=O>>C=CCOC(=O)CC=O.N=C=O  19.1  92.5
C=CC(OC(=O)CCCl)C(N)=O>>C/C=C/OC(=O)CCCl.N=C=O  14.0  57.1
C=C(/C=C\Cc1ccccc1)C(N)=O>>C=C=CCCc1ccccc1.N=C=O  29.1  69.4
C=C(/C=C/CC#N)C(N)=O>>C=C/C=C/CC#N.N=C=O  16.4  81.8